Dissociation, calculated reaction energy (gas phase, electronic energies; products in contact; machine-learned potential, ±0.5 kcal/mol)

(reaction energy; kcal/mol)
CC1(Cl)C=C1N → CC1=CC1=[NH2+].[Cl-]: 4.4
C/C=C(\C)C(N)(S)NCC → C/C=C(C)/C(N)=[NH+]\CC.[SH-]: 1.3
N/C=N/C1(Br)CN1 → N/C=N/C1=[NH+]C1.[Br-]: 15.5
C=C(O)C(C)(N)Br → C=C(O)C(C)=[NH2+].[Br-]: 5.6